Isomers by computed energy, eV (gas phase, no zero-point energy; best shapes found; ±0.02 eV)

| isomer | energy |
|---|---|
| N=CC1CN=COC1 | 0.00 |
| C1N=N[C@H]2COC[C@@H]12 | 0.49 |
| C1=NN2COCC1C2 | 0.99 |
| CC1=CN=NCOC1 | 1.62 |
| C1O[C@H]2[C@@H]3NN2C[C@H]13 | 1.74 |
| [C]1NN2COCC1C2 | 2.35 |
| C=[N+]1CC(C[O-])C=N1 | 2.97 |

---

| isomer | energy |
|---|---|
| C[C@H]1CC[C@H](C(=O)Cl)P1 | 0.00 |
| C=C(C=O)P(Cl)C(C)C | 0.37 |
| C=C(PC(C)C)C(=O)Cl | 0.79 |
| C=C(Cl)C(=O)PC(C)C | 1.20 |
| CC(C)/P=C1/CC1(O)Cl | 2.32 |

---

| isomer | energy |
|---|---|
| C=CC(C#N)CO | 0.00 |
| C/C=C/COC#N | 0.54 |
| C=CC1COC1=N | 0.55 |
| C=CC1=C(N)OC1 | 0.99 |

---

| isomer | energy |
|---|---|
| CC/N=C/CCC#N | 0.00 |
| CCN/C=C/CC#N | 0.22 |
| CCN[C@H]1C[C@H]1C#N | 0.60 |
| CC/N=C/CC=C=N | 1.20 |
| CC/N=C1/CC[C]N1 | 1.47 |

---

| isomer | energy |
|---|---|
| COc1ccc(/C(O)=C/CC=O)cc1 | 0.00 |
| COc1ccc(C(O)/C=C\C=O)cc1 | 0.35 |
| COc1ccc(C2C=CCOO2)cc1 | 2.69 |

---

| isomer | energy |
|---|---|
| NCCB1CC(N)O1 | 0.00 |
| NCB1COC(N)C1 | 1.20 |
| N=CC[B-]1(CO)C[NH2+]1 | 1.30 |
| N=CCB(CN)CO | 1.49 |